Computed reactions, easiest found (gas phase, no zero-point energy; products apart, ions in contact; closed-shell steps only)

**NC1(S)CCC=C=C1F**
- FC1=[C-][C@@H]2CC[C@@]1(S)[NH2+]2: barrier 22.2 ± 0.6 kcal/mol, ΔE = 20.4 ± 0.6 kcal/mol  (ring closure (ring of 5))
- [NH3+]C1([S-])CCC=C=C1F: barrier 31.5 ± 0.6 kcal/mol, ΔE = 21.4 ± 0.7 kcal/mol  ([1,3] hydrogen shift)
- N=C1CCC=C=C1F.S: barrier 36.6 ± 2.1 kcal/mol, ΔE = 14.4 ± 0.6 kcal/mol  (loss of hydrogen sulfide)

**CC(=O)OC1CC=CCC1**
- C1=CCC=CC1.CC(=O)O: barrier 54.1 ± 0.4 kcal/mol, ΔE = 15.6 ± 0.4 kcal/mol  (loss of acetic acid)
- C[C@@H]1O[C@H]2CC=C[C@H](C2)O1: barrier 62.3 ± 0.4 kcal/mol, ΔE = 18.9 ± 0.4 kcal/mol
- C1=CCCC=C1.CC(=O)O: barrier 67.7 ± 0.4 kcal/mol, ΔE = 15.5 ± 0.4 kcal/mol  (loss of acetic acid)
- C=C=O.OC1CC=CCC1: barrier 77.2 ± 0.4 kcal/mol, ΔE = 41.0 ± 0.4 kcal/mol  (loss of ketene)
- C=C/C=C\C(C)OC(C)=O: barrier 99.6 ± 2.0 kcal/mol, ΔE = 19.4 ± 0.4 kcal/mol

**C1=C[C@@H](c2cccs2)[C@@H]([C@@H]2CO2)CC1**
- CC(=O)[C@H]1CCC=C[C@H]1c1cccs1: barrier 61.3 ± 2.2 kcal/mol, ΔE = -28.4 ± 1.0 kcal/mol
- OC/C=C1/CCC=CC1c1cccs1: barrier 63.2 ± 1.0 kcal/mol, ΔE = -11.2 ± 1.0 kcal/mol
- C1=C[C@@H]2[C@H](CC1)[C@H]1O[C@H]1[C@@H]1C=C[C@@H]2S1: barrier 96.8 ± 1.0 kcal/mol, ΔE = 70.8 ± 1.0 kcal/mol

**C=C(N)C=C(N)N**
- C/C(N)=C\C(=N)N: barrier 22.0 ± 0.5 kcal/mol, ΔE = -7.0 ± 0.5 kcal/mol  ([1,5] hydrogen shift)
- CC(=N)C=C(N)N: barrier 57.9 ± 0.5 kcal/mol, ΔE = -10.9 ± 0.5 kcal/mol  ([1,3] hydrogen shift)
- C=C(N)CC(=N)N: barrier 59.1 ± 0.5 kcal/mol, ΔE = -5.4 ± 0.5 kcal/mol  ([1,3] hydrogen shift)
- C=C(N)/[C-]=C(\N)[NH3+]: barrier 77.9 ± 0.5 kcal/mol, ΔE = 70.1 ± 0.5 kcal/mol  ([1,3] hydrogen shift)

**C#CN[C@@](C)(N)C(=C)[C@@H](N)O**
- C/C(N)=C(\CC=C=N)C(N)O: barrier 25.9 ± 0.8 kcal/mol, ΔE = -21.4 ± 0.8 kcal/mol  ([3,3] sigmatropic shift)
- C=C(C(C)=N)C(N)O.C=C=N: barrier 34.0 ± 0.8 kcal/mol, ΔE = -5.7 ± 0.8 kcal/mol
- C#CNC(C)(N)C(=C)C=O.N: barrier 39.2 ± 0.8 kcal/mol, ΔE = 5.1 ± 0.8 kcal/mol  (loss of ammonia)
- C#C[N-][C@@](C)([NH3+])C(=C)[C@@H](N)O: barrier 40.0 ± 0.8 kcal/mol, ΔE = 30.8 ± 0.8 kcal/mol  ([1,3] hydrogen shift)
- C#CNC(C)(N)C(=C)C=N.O: barrier 52.8 ± 0.8 kcal/mol, ΔE = 10.1 ± 0.8 kcal/mol  (loss of water)
- C#CNC(C)(N)C=C.NC=O: barrier 67.7 ± 0.8 kcal/mol, ΔE = 0.1 ± 0.8 kcal/mol

**C[C@@](O)(CN)C1=NSC[C@@H]1O**
- C[C@@](O)(CN)[C@@]12NSC[C@@H]1O2: barrier 75.2 ± 0.8 kcal/mol, ΔE = 23.2 ± 0.8 kcal/mol
- C=C(CN)C1=NSCC1O.O: barrier 76.0 ± 0.8 kcal/mol, ΔE = 18.2 ± 0.8 kcal/mol  (loss of water)
- CC(=O)C1=NSCC1O.CN: barrier 93.2 ± 0.8 kcal/mol, ΔE = 16.5 ± 0.8 kcal/mol  (loss of methylamine)

**CC1=NCS1**
- C=NC(C)=S: barrier 24.2 ± 0.3 kcal/mol, ΔE = 2.3 ± 0.4 kcal/mol  (ring opening)
- C=S.CC#N: barrier 48.8 ± 0.4 kcal/mol, ΔE = 10.8 ± 0.4 kcal/mol  (retro-[2+2] cycloaddition)
- C=C1NCS1: barrier 75.7 ± 0.3 kcal/mol, ΔE = 11.9 ± 0.3 kcal/mol  ([1,3] hydrogen shift)

**O=C(O)[C@@H]1C=CCC[C@H]1Br**
- BrC1C=CCCC1.O=C=O: barrier 46.5 ± 0.7 kcal/mol, ΔE = -5.3 ± 0.7 kcal/mol  (loss of carbon dioxide)
- Br.O=C(O)C1=CCCC=C1: barrier 50.6 ± 0.7 kcal/mol, ΔE = 17.0 ± 0.7 kcal/mol  (loss of hydrogen bromide)
- Br.O=C(O)C1C=CCC=C1: barrier 56.9 ± 0.7 kcal/mol, ΔE = 20.9 ± 0.7 kcal/mol  (loss of hydrogen bromide)
- OC(O)=C1C=CCCC1Br: barrier 71.7 ± 0.7 kcal/mol, ΔE = 18.5 ± 0.7 kcal/mol  ([1,3] hydrogen shift)
- BrC1CC=CCC1.O=C=O: barrier 74.2 ± 0.7 kcal/mol, ΔE = -5.3 ± 0.7 kcal/mol  (loss of carbon dioxide)
- OC(O)=C/C=C\C/C=C\Br: barrier 80.5 ± 0.7 kcal/mol, ΔE = 44.2 ± 0.7 kcal/mol

**OC(=S)CNCC#CCl**
- O=C(S)CNCC#CCl: barrier 29.9 ± 0.6 kcal/mol, ΔE = -1.8 ± 0.6 kcal/mol  ([1,3] hydrogen shift)
- S=C1CNC/C(=C\Cl)O1: barrier 55.1 ± 0.6 kcal/mol, ΔE = -24.6 ± 0.6 kcal/mol

**COC[C@@H]1C=CCC[C@H]1CO**
- COC[C@@H]1C[C@@H]2CC[C@H]1CO2: barrier 71.9 ± 0.5 kcal/mol, ΔE = -4.2 ± 0.5 kcal/mol
- C=O.C[C@@H]1C=CCC[C@H]1CO: barrier 91.6 ± 2.0 kcal/mol, ΔE = 11.1 ± 0.4 kcal/mol  (loss of formaldehyde)
- C=O.COCC1C=CCCC1: barrier 95.1 ± 0.5 kcal/mol, ΔE = 21.3 ± 0.4 kcal/mol  (loss of formaldehyde)

**C#C[C@@H]1C=CCC[C@H]1[SiH3]**
- C=C1[C@H]2[C@H]([SiH3])CC=C[C@@H]12: barrier 53.1 ± 0.6 kcal/mol, ΔE = 2.8 ± 0.6 kcal/mol
- C=C=C/C=C\CCC=[SiH2]: barrier 67.0 ± 0.7 kcal/mol, ΔE = 34.9 ± 0.6 kcal/mol
- C1=C[C@H]2C=C[SiH2][C@@H]2CC1: barrier 68.6 ± 0.6 kcal/mol, ΔE = -34.0 ± 0.6 kcal/mol

**NCO/C=C\C=[SH+]**
- C=[NH2+].O=CCC=S: barrier 51.2 ± 0.5 kcal/mol, ΔE = 9.0 ± 0.5 kcal/mol